Calculated reaction energies (electronic energies, gas phase; products apart; closed-shell steps only)

FC[C@@]1(Cl)[C@H]2CCN21
→ C=CC(Cl)(CF)N=C: reaction energy -22.5 ± 0.6 kcal/mol

CCS[C@@](O)(N=O)O[C@@H](O)Br
→ Br.CCSC(O)(N=O)OC=O: reaction energy 0.0 ± 0.8 kcal/mol
→ CC=S.O/N=C(\O)OC(O)Br: reaction energy -1.7 ± 0.8 kcal/mol
→ CCSC(=O)OC(O)Br.N=O: reaction energy -0.8 ± 0.8 kcal/mol
→ CCSC(=O)N=O.OC(O)Br: reaction energy 2.1 ± 2.1 kcal/mol
→ CCS.O=NC(=O)OC(O)Br: reaction energy 8.8 ± 0.8 kcal/mol
→ CCS/C(O)=N/O.O=C(O)Br: reaction energy -28.7 ± 0.8 kcal/mol
→ CCSC(O)(O)N=O.O=CBr: reaction energy 4.2 ± 0.8 kcal/mol

C=CCNCCCN
→ C=[C-]C[NH2+]CCCN: reaction energy 63.3 ± 0.6 kcal/mol
→ C=CCNCC=C.N: reaction energy 14.1 ± 0.6 kcal/mol
→ C=CCNC.C=CN: reaction energy 19.3 ± 0.6 kcal/mol
→ NC1CCCNCC1: reaction energy -18.4 ± 0.6 kcal/mol
→ NCC1CCCNC1: reaction energy -22.8 ± 0.6 kcal/mol
→ C=CCN=C.CCN: reaction energy 18.6 ± 0.6 kcal/mol

C=C1C(C)=C(C)SC1(C)N
→ C=C(C(C)=N)/C(C)=C(/C)S: reaction energy 19.4 ± 0.7 kcal/mol
→ C=C(C(C)=N)C(C)C(C)=S: reaction energy 16.6 ± 0.7 kcal/mol
→ CC(=S)C1(C)C/C1=C(/C)N: reaction energy 33.7 ± 0.7 kcal/mol
→ C=C(N)C(=C)C(C)C(C)=S: reaction energy 22.3 ± 0.7 kcal/mol

CC(=O)CC(C)CSN
→ CC(=O)CC(C)C=S.N: reaction energy 10.9 ± 0.6 kcal/mol
→ C/C(O)=C\C(C)CSN: reaction energy 13.9 ± 0.6 kcal/mol
→ C=C(O)CC(C)CSN: reaction energy 15.0 ± 0.6 kcal/mol
→ C=C=O.CC(C)CSN: reaction energy 31.4 ± 0.6 kcal/mol

CCSC(OC)/C(C)=C\O
→ CCS/C=C(/C)C=O.CO: reaction energy 9.4 ± 0.7 kcal/mol
→ C=O.CCS/C=C(/C)CO: reaction energy 17.6 ± 0.7 kcal/mol

C[SiH2]OC#CSC=O
→ C[SiH2]OC=C=S.[C-]#[O+]: reaction energy -6.8 ± 0.6 kcal/mol
→ C=[SiH2].O=C=CSC=O: reaction energy 46.7 ± 0.6 kcal/mol
→ O=CSC1[C]O[SiH2]C1: reaction energy 18.3 ± 0.6 kcal/mol

C#CC(CCN)=C(C)C
→ C=C=C(CCN)C(=C)C: reaction energy 0.5 ± 0.6 kcal/mol
→ C#CC(=C)C(C)C.C=N: reaction energy 25.6 ± 0.6 kcal/mol